Computed reactions, easiest found (electronic energies, gas phase; products apart; from a machine-learned potential)

C[SiH2][C@@]([SiH3])(C[C@@H](C)O)[C@H](N)Cl
- C[SiH2][C@]([SiH3])(C=N)C[C@@H](C)O.Cl: ΔE = 16.9 ± 0.8 kcal/mol, barrier 25.1 ± 0.8 kcal/mol
- C.C[C@@H]1C[C@@]([SiH3])([C@H](N)Cl)[SiH2]O1: ΔE = -17.9 ± 0.8 kcal/mol, barrier 48.2 ± 0.8 kcal/mol
- C/[SiH]=C(\C[C@@H](C)O)[C@H](N)Cl.[SiH4]: ΔE = 47.3 ± 0.8 kcal/mol, barrier 68.5 ± 0.8 kcal/mol
- C=CC[C@]([SiH3])([SiH2]C)[C@H](N)Cl.O: ΔE = 17.5 ± 0.8 kcal/mol, barrier 73.0 ± 0.8 kcal/mol
- CCC[C@@]([SiH3])([C@H](N)Cl)[Si@H](C)O: ΔE = -40.3 ± 0.8 kcal/mol, barrier 73.0 ± 0.8 kcal/mol
- CC=O.C[SiH2][C@](C)([SiH3])[C@H](N)Cl: ΔE = 15.0 ± 0.8 kcal/mol, barrier 99.4 ± 0.8 kcal/mol

CNC1=CCN1C
- C=C/C(=N/C)NC: ΔE = -16.6 ± 0.5 kcal/mol, barrier 29.4 ± 0.5 kcal/mol
- C=C/C(=N\C)NC: ΔE = -20.5 ± 0.5 kcal/mol, barrier 39.4 ± 0.5 kcal/mol
- C[N-]C1=CC[NH+]1C: ΔE = 25.9 ± 0.6 kcal/mol, barrier 62.2 ± 0.5 kcal/mol
- C/N=C1/CCN1C: ΔE = -13.2 ± 0.5 kcal/mol, barrier 69.1 ± 0.5 kcal/mol

CC[C@@H]1[OH+][BH2-]C[C@@]1(C)C(C)C
- CCCC(C)(CBO)C(C)C: ΔE = -38.6 ± 0.8 kcal/mol, barrier 54.2 ± 0.8 kcal/mol

NC[C@@](Cl)(Br)N[C@@H](O)S
- Cl.NC/C(Br)=N/C(O)S: ΔE = 11.6 ± 0.6 kcal/mol, barrier 28.9 ± 0.6 kcal/mol
- NCC(N)(Cl)Br.OC=S: ΔE = 6.5 ± 0.6 kcal/mol, barrier 35.8 ± 0.6 kcal/mol
- NCC(Cl)(Br)NC=O.S: ΔE = 1.4 ± 0.6 kcal/mol, barrier 35.9 ± 0.6 kcal/mol
- NCC(Cl)(Br)NC=S.O: ΔE = 3.4 ± 0.6 kcal/mol, barrier 37.6 ± 0.6 kcal/mol
- Br.NC/C(Cl)=N/C(O)S: ΔE = 14.7 ± 0.7 kcal/mol, barrier 41.3 ± 0.7 kcal/mol
- NCC(Cl)(Br)/N=C/S.O: ΔE = 10.5 ± 0.7 kcal/mol, barrier 52.6 ± 0.6 kcal/mol

CC(=S)C(C)NC=S
- C[C@@H]1N=CS[C@]1(C)S: ΔE = -4.2 ± 0.6 kcal/mol, barrier 35.3 ± 0.6 kcal/mol
- C/C=C(/C)SSC=N: ΔE = 5.8 ± 0.6 kcal/mol, barrier 41.5 ± 0.6 kcal/mol
- CC(=S)C(C)/N=C/S: ΔE = 13.8 ± 0.6 kcal/mol, barrier 43.7 ± 0.6 kcal/mol
- C=CC(C)=S.N=CS: ΔE = 32.3 ± 0.6 kcal/mol, barrier 57.0 ± 0.6 kcal/mol
- C=C(S)C(C)NC=S: ΔE = 7.1 ± 0.6 kcal/mol, barrier 64.9 ± 0.6 kcal/mol

NOOOC1OO1
- NOOOC(=O)O: ΔE = -92.4 ± 0.5 kcal/mol, barrier 34.3 ± 2.2 kcal/mol

C/N=C1/C[C@@](C)(O)[C@@H]1C
- C=C(O)C/C(=C/C)NC: ΔE = -1.4 ± 0.6 kcal/mol, barrier 54.4 ± 0.6 kcal/mol
- C/N=C1/CC(C)=C1C.O: ΔE = 14.0 ± 0.6 kcal/mol, barrier 66.3 ± 0.6 kcal/mol
- CC/C(CC(C)=O)=N\C: ΔE = -15.3 ± 0.6 kcal/mol, barrier 74.3 ± 0.6 kcal/mol
- C/N=C(/C)C(C)C(C)=O: ΔE = -15.1 ± 0.6 kcal/mol, barrier 75.3 ± 0.6 kcal/mol

C[C@@H]1[Si@H](C)CC1(Cl)Cl
- C/C=C(\Cl)C[SiH](C)Cl: ΔE = -36.4 ± 0.6 kcal/mol, barrier 41.6 ± 0.6 kcal/mol
- C=[SiH]CC(Cl)(Cl)CC: ΔE = 28.2 ± 0.6 kcal/mol, barrier 83.0 ± 0.6 kcal/mol
- C/[SiH]=C(/C)C(C)(Cl)Cl: ΔE = 26.4 ± 0.6 kcal/mol, barrier 91.7 ± 0.6 kcal/mol